Computed activation energies (gas phase, no zero-point energy; relative to separate molecules; closed-shell steps only; machine-learned potential)

Reactant: OCCC12C[SiH2][BH-]1[SH+]2
Product: OCCC1(C[SiH3])BS1
Barrier: 15 ± 1 kcal/mol

Reactant: OCCC12C[SiH2][BH-]1[SH+]2
Product: OCCC1(BS)C[SiH2]1
Barrier: 19 ± 1 kcal/mol

Reactant: OCCC12C[SiH2][BH-]1[SH+]2
Product: CC1(CCO)[BH-]2[SiH2][S+]21
Barrier: 38 ± 1 kcal/mol


Reactant: C=C=C(O)C(C)(C)C(C)Cl
Product: C=C[C@]1(O)C[C@@H](Cl)C1(C)C
Barrier: 54 ± 2 kcal/mol

Reactant: C=C=C(O)C(C)(C)C(C)Cl
Product: C=C=C(O)C(C)(C)C=C.Cl
Barrier: 59 ± 1 kcal/mol

Reactant: C=C=C(O)C(C)(C)C(C)Cl
Product: C=C=C=O.CC(C)C(C)Cl
Barrier: 93 ± 1 kcal/mol


Reactant: C=CCOCCl.CC1([SiH3])C=C1
Product: C[C@]1([SiH3])C[C@H]1C/C=C/OCCl
Barrier: 27 ± 1 kcal/mol


Reactant: C=C1C[C@]2(C[C@@H]1C)C[C@H]2C
Product: C=C1C[C@H](/C=C/C)C[C@@H]1C
Barrier: 68 ± 2 kcal/mol

Reactant: C=C1C[C@]2(C[C@@H]1C)C[C@H]2C
Product: C=C(C)C(C)CC1=C(C)C1
Barrier: 122 ± 1 kcal/mol


Reactant: C/C=C1/NO1.CSCN
Product: C/C=C(O)/N=S(/C)CN
Barrier: 46 ± 2 kcal/mol


Reactant: CCCC#CC1=C(NO)C1
Product: CCCC#CC1(O)CC1=N
Barrier: 44 ± 2 kcal/mol

Reactant: CCCC#CC1=C(NO)C1
Product: CCCC=C=C1C/C1=N\O
Barrier: 46 ± 1 kcal/mol

Reactant: CCCC#CC1=C(NO)C1
Product: CCCC#C[C@]12C[C@H]1N2O
Barrier: 61 ± 1 kcal/mol

Reactant: CCCC#CC1=C(NO)C1
Product: CCCC#CC(C)=C=NO
Barrier: 69 ± 1 kcal/mol


Reactant: CCCC(N)(F)CF
Product: CCCC(=N)CF.F
Barrier: 42 ± 1 kcal/mol

Reactant: CCCC(N)(F)CF
Product: CCC/C(N)=C/F.F
Barrier: 43 ± 1 kcal/mol

Reactant: CCCC(N)(F)CF
Product: CC/C=C(/N)CF.F
Barrier: 44 ± 1 kcal/mol

Reactant: CCCC(N)(F)CF
Product: CC/C=C(\F)CF.N
Barrier: 86 ± 1 kcal/mol

Reactant: CCCC(N)(F)CF
Product: F.NC1(F)CCCC1
Barrier: 97 ± 1 kcal/mol

Reactant: CCCC(N)(F)CF
Product: CCC.N=C(F)CF
Barrier: 105 ± 1 kcal/mol


Reactant: C#C/C(CC)=C(/C)Cl
Product: C#CC(=C=C)CC.Cl
Barrier: 74 ± 1 kcal/mol

Reactant: C#C/C(CC)=C(/C)Cl
Product: C=C=C(CC)C(=C)Cl
Barrier: 78 ± 1 kcal/mol

Reactant: C#C/C(CC)=C(/C)Cl
Product: C#CC1(C(C)Cl)CC1
Barrier: 80 ± 2 kcal/mol

Reactant: C#C/C(CC)=C(/C)Cl
Product: C.C#CC(=C)C(=C)Cl
Barrier: 82 ± 2 kcal/mol

Reactant: C#C/C(CC)=C(/C)Cl
Product: C=C1/C(=C(/C)Cl)C1C
Barrier: 82 ± 2 kcal/mol


Reactant: CN(N)C#N.O=C(Cl)/N=C/Cl
Product: N#CN(N)CC(Cl)/N=C(\O)Cl
Barrier: 52 ± 1 kcal/mol


Reactant: C/N=C(/C)NCS
Product: CN/C(C)=[NH+]\C[S-]
Barrier: 28 ± 1 kcal/mol

Reactant: C/N=C(/C)NCS
Product: C/N=C(/C)[NH2+]C[S-]
Barrier: 37 ± 1 kcal/mol

Reactant: C/N=C(/C)NCS
Product: C=N/C(C)=N\C.S
Barrier: 48 ± 1 kcal/mol

Reactant: C/N=C(/C)NCS
Product: C=C(NC)NCS
Barrier: 61 ± 1 kcal/mol

Reactant: C/N=C(/C)NCS
Product: C=C=NC.NCS
Barrier: 78 ± 1 kcal/mol

Reactant: C/N=C(/C)NCS
Product: C/N=C(/C)NC=S.[H][H]
Barrier: 80 ± 1 kcal/mol


Reactant: C[C@H]1CC=C([C@H](C)N)C1=O
Product: C/C=C1\C=CC(C)C1=O.N
Barrier: 76 ± 1 kcal/mol

Reactant: C[C@H]1CC=C([C@H](C)N)C1=O
Product: CC1=C(O)C(C(C)N)=CC1
Barrier: 78 ± 1 kcal/mol

Reactant: C[C@H]1CC=C([C@H](C)N)C1=O
Product: C[C@H]1CC[C@]2(N[C@H]2C)C1=O
Barrier: 83 ± 1 kcal/mol

Reactant: C[C@H]1CC=C([C@H](C)N)C1=O
Product: CC1CC=CC1=O.CC=N
Barrier: 92 ± 1 kcal/mol

Reactant: C[C@H]1CC=C([C@H](C)N)C1=O
Product: CC/C=C\C(=C=O)C(C)N
Barrier: 98 ± 1 kcal/mol

Reactant: C[C@H]1CC=C([C@H](C)N)C1=O
Product: C[C@H]1C=CC([C@H](C)N)=C1O
Barrier: 102 ± 1 kcal/mol


Reactant: BCNC/C=C/O
Product: O/C=C/C[NH+]1[BH2-]C1
Barrier: 6 ± 1 kcal/mol

Reactant: BCNC/C=C/O
Product: [BH3-]/C=[NH+]\C/C=C/O
Barrier: 8 ± 1 kcal/mol

Reactant: BCNC/C=C/O
Product: BCN.C=CC=O
Barrier: 60 ± 1 kcal/mol

Reactant: BCNC/C=C/O
Product: BCNCCC=O
Barrier: 65 ± 1 kcal/mol